Isomers by computed energy, kcal/mol (electronic energies, gas phase; best shapes found; from a machine-learned potential, ±0.6 kcal/mol)

OC/N=C/c1ccco1 < O/C=N/C=C1\CC=CO1 < O=C/C=C\C=C=NCO < OCN=C=C1CC=CO1
0.0, 4.3, 22.3, 34.6

C#CCC1C=COC=C1 < C=C=CC1C=CC=CO1 < C#CCC1=C[C@@H]2O[C@@H]2C1
0.0, 0.9, 11.4